Isomers by computed energy, kcal/mol (gas phase, no zero-point energy; best shapes found)

CC(=S)CNO  0.0
CC1(S)CNO1  10.4 ± 0.5
CC(=[SH+])CN[O-]  31.9 ± 2.0

CC1=CCN(O)C1=O  0.0
Cc1ccn(O)c1O  15.2 ± 0.6
CC1=C([O-])[N+](O)=CC1  22.9 ± 0.6
CC1=C([O-])[N+](=O)CC1  28.3 ± 2.1
CC12CCN(O1)C2=O  29.5 ± 0.6
CC1=C([O-])[NH+](O)C=C1  35.0 ± 0.6
C[C@@H]1C(=O)N2C[C@H]1O2  35.6 ± 0.6